Calculated barriers for different R in [R]NC(=O)Nc1cccs1 (electronic energies, gas phase; products apart; lowest routes found; from a machine-learned potential, ±0.8 kcal/mol)

R = 4-fluorophenyl: O=C(Nc1ccc(F)cc1)Nc1cccs1 → Nc1cccs1.O=C=Nc1ccc(F)cc1

R,barrier relative to R = H / kcal/mol,reaction energy / kcal/mol
4-fluorophenyl,-5.2,22.8
phenyl,-2.6,23.1
oxiranyl,-1.8,23.7
allyl,-0.1,24.1
H,0.0,22.1
(R = H: 53.0 kcal/mol)